Lowest calculated barriers found (gas phase, electronic energies; products apart; closed-shell steps only; from a machine-learned potential, ±2 kJ/mol)

reaction, barrier, reaction energy (kJ/mol)
OPC1=C2CC2SC1 >> O/P=C(/CS)C1=CC1  239  11
C[C@H](SN)[C@H](O)CBr >> C/C=C(\O)CBr.NS  246  88
C[C@H](SN)[C@H](O)CBr >> Br.CC(CC=O)SN  247  46
C[C@H](SN)[C@H](O)CBr >> Br.C=C(O)C(C)SN  254  69
C[C@H](SN)[C@H](O)CBr >> CC(/C=C/Br)SN.O  304  60